Reactions found by calculation (gas phase, electronic energies; products apart; ±1 kcal/mol)

N#CCC/C([O:1][B-:5](F)(F)F)=[O+:2]/[C:3](=O)[CH3:4]>>F[B:5](F)F.N#CCCC([OH:1])=[O:2].O=[C:3]=[CH2:4]
broken O1-B5, O2-C3, C4-H6; formed O1-H6
activation energy 31.5 kcal/mol; reaction energy 34.3 kcal/mol

C[C:1](/[O+]=C(/C[CH2:3]C#[N:4])O[B-](F)(F)F)=[O:2]>>C[C:1]1([OH:2])[O+]=C(O[B-](F)(F)F)C[CH:3]=C=[N:4]1
broken C3-H5; formed C1-N4, O2-H5
activation energy 67.9 kcal/mol; reaction energy 46.8 kcal/mol

CC(=O)/[O+]=C(/[CH2:1][CH2:3][C:4]#[N:5])[O:2][B-:6](F)(F)F>>CC(=O)OC([CH:1]=[CH2:3])=[O:2].F[B:6](F)F.[C-:4]#[NH+:5]
broken C1-H7, O2-B6, C3-C4; formed N5-H7
activation energy 111.7 kcal/mol; reaction energy 55.0 kcal/mol